Loss of hydrogen fluoride, calculated barrier (electronic energies, gas phase; closed-shell steps only)

barrier in kcal/mol
C=C(C)C(C)F>>C=CC(=C)C.F  58.0 ± 0.4
CC(=O)NCC(F)c1ccc(Cl)cc1>>CC(=O)N/C=C\c1ccc(Cl)cc1.F  64.3 ± 1.0
FCCc1ccco1>>C=Cc1ccco1.F  62.0 ± 0.6
CSCC(F)[SiH3]>>CS/C=C/[SiH3].F  56.6 ± 0.4
COC(F)CS(C)(=O)=O>>CO/C=C/S(C)(=O)=O.F  53.4 ± 0.6
CC(=O)OCC(F)CO>>CC(=O)OC/C=C/O.F  68.3 ± 0.6
CC(=O)NCC(F)P(C)C>>CC(=O)N/C=C/P(C)C.F  64.4 ± 0.7
C=C(C)C(F)CCC(=O)O>>C=C(C)/C=C/CC(=O)O.F  60.1 ± 0.7
FCCc1ccc(C(F)(F)F)cc1>>C=Cc1ccc(C(F)(F)F)cc1.F  61.4 ± 0.9
C#CCC(F)CC(F)(F)F>>C#CC/C=C\C(F)(F)F.F  64.9 ± 0.7
CSCC(F)C(C)=O>>CS/C=C\C(C)=O.F  62.4 ± 0.6
CSC(F)CC(C)=O>>CS/C=C/C(C)=O.F  51.7 ± 0.6
CC(C)C(F)CC(F)F>>CC(C)C(F)/C=C/F.F  68.5 ± 0.6
CCC(F)C(=O)OC>>C/C=C/C(=O)OC.F  63.9 ± 0.6
CSCC(F)[SiH3]>>CSCC=[SiH2].F  71.3 ± 0.4